Isomers by computed energy, kcal/mol (electronic energies, gas phase; best shapes found)

isomer,energy
O=C1C=CC(=S)C1,0.0
C=C(S)C=C=C=O,40.4 ± 2.1
[O-]C1=C=CC(=[SH+])C1,69.3 ± 2.1

isomer,energy
OC/C=C1\C=[O+][BH2-]C1,0.0
OCCC1=[BH-]C=[O+]C1,12.9 ± 0.6
BC1OC=C1CCO,38.9 ± 0.6
[BH2-]=C1[O+]=CC1CCO,60.8 ± 0.6

isomer,energy
C=CC(=C)C(=O)CC=O,0.0
C=CC(=C=O)CCC=O,2.7 ± 0.4
C=CC(=C)C(=O)C1CO1,24.6 ± 0.4

isomer,energy
CC1(C)NC(=S)OC(N)O1,0.0
CC1(C)N=C(S)OC(N)O1,5.6 ± 0.7
CC(C)(N=C=S)OC(N)O,6.3 ± 0.7
CC(C)(O)/N=C(/S)OC=N,25.8 ± 0.7

isomer,energy
C[C@H]1O[C@H](O)[Si@@H](C)OC1=S,0.0
CC1=C(S)O[C@H]([Si@@H](C)O)O1,6.4 ± 0.7
CC(=C=S)O[C@H](O)[Si@@H](C)O,22.0 ± 0.7

isomer,energy
N/N=C1/CNC(F)C1,0.0
C=C(CC(N)F)N=N,17.8 ± 0.6
C=C(C/N=C\F)NN,20.9 ± 0.6
NN[C@]12C[C@@H](F)N1C2,42.1 ± 0.6

isomer,energy
CCC1(C#CCCl)CCN1,0.0
CCC12CCN1/C2=C/CCl,3.7 ± 0.7
ClCC1CCC23CC[NH+]2[C-]13,26.8 ± 0.7
CCC12[C-]=C(CCl)[NH+]1CC2,50.0 ± 0.7

isomer,energy
C=C/C(C)=C(\C)CF,0.0
C=C(CF)C1(C)CC1,8.3 ± 0.6
CC1([C@H]2C[C@H]2F)CC1,17.1 ± 0.6
CC1(CF)CC12CC2,19.5 ± 0.6

isomer,energy
CCC1(/C=C2\SC2=O)C=C1,0.0
CCC1(C#CC(=O)S)C=C1,2.6 ± 0.7
CCC1(C#CC(O)=S)C=C1,3.7 ± 0.7
CC1C(=C=C(O)S)C12C=C2,44.4 ± 0.7
CCC1(C2=C=C(O)S2)C=C1,55.1 ± 0.7

isomer,energy
N=CC(=S)C[SiH2]F,0.0
C=C1S[SiH2]NC1F,3.5 ± 0.5
FC1N[SiH2]CC1=S,16.8 ± 0.5